Isomers, calculated energies in kcal/mol (gas phase, no zero-point energy; best shapes found; from a machine-learned potential)

FC1=C([S-])C2CC2=[N+]1C=S  0.0
FC(=C=S)N(C=S)C1=CC1  15.4 ± 2.1
F/C(=C\[S-])[N+](C=S)=C1C=C1  35.8 ± 2.1

CC1CC(=O)/C1=C\N  0.0
CC(C)C(=C=O)C=N  2.4 ± 0.6
CC1CC(O)=C1C=N  10.2 ± 0.6
C=C(O)/C(C=N)=C/C  12.0 ± 0.6
CC1C=C(O)/C1=C\N  20.4 ± 0.6